[1,2] shift of a group, calculated (gas phase, no zero-point energy; closed-shell steps only)

(barrier, reaction energy; kcal/mol)
- C[SiH](C)OC#CN → C[SiH](C)C([O-])=C=[NH2+]: 34.7 ± 0.5, 22.9 ± 0.5
- O=[N+]([O-])/C=C/C[SiH3] → O=NO/C=C/C[SiH3]: 62.5 ± 0.5, 2.2 ± 0.5
- O=NC#COC1CCNC1 → O=[N+]=C=C([O-])C1CCNC1: 53.0 ± 2.1, -53.4 ± 0.7
- FC#CC(F)S → F[C]/C(S)=C\F: 50.7 ± 0.4, 20.9 ± 0.4
- C=CC([N+](=O)[O-])S(C)=O → C=CC(ON=O)S(C)=O: 62.4 ± 0.6, -0.2 ± 0.7
- C[C@@H]1NC[C@H]1S → CC1NC[CH-][SH+]1: 57.3 ± 2.0, 37.2 ± 0.4
- CC1=C(C(F)=S)C(C)C=C1 → CC1=C([C]SF)C(C)C=C1: 57.8 ± 0.7, 29.5 ± 0.7
- FC#CC(F)S → F[C]/C(F)=C\S: 62.6 ± 0.4, 15.6 ± 0.4